Computed reactant, transition state and product (gas phase, no zero-point energy; machine-learned potential, ±0.7 kcal/mol)

C=C(CF)C(N)O → C=C(C=O)CF.N (loss of ammonia)

Reactant (Å):
C 0.6 1.6 -0.9
C 0.3 0.4 -0.4
C 0.3 -0.8 -1.4
F -0.9 -1.4 -1.4
C 0.0 0.1 1.0
N -1.4 -0.3 1.3
O 0.9 -1.0 1.4
H 0.8 1.8 -1.9
H 0.6 2.4 -0.2
H 0.6 -0.5 -2.4
H 1.1 -1.5 -1.1
H 0.2 1.0 1.6
H -1.9 0.5 1.3
H -1.7 -0.9 0.6
H 0.4 -1.4 2.2

Transition state (Å), 38.3 kcal/mol above it:
C 0.6 1.6 -1.0
C 0.4 0.4 -0.5
C 0.4 -0.8 -1.3
F -0.9 -1.4 -1.3
C 0.2 0.2 1.0
N -1.2 -0.5 1.3
O 0.9 -0.8 1.5
H 0.8 1.8 -2.0
H 0.6 2.5 -0.3
H 0.6 -0.6 -2.4
H 1.1 -1.6 -0.9
H 0.2 1.1 1.5
H -1.8 0.1 1.9
H -1.7 -0.8 0.5
H -0.4 -1.2 1.8

Product (Å), at 4.6 kcal/mol:
C 0.5 1.7 -1.0
C 0.7 0.4 -0.5
C 0.8 -0.8 -1.4
F -0.4 -1.5 -1.2
C 0.9 0.2 0.9
N -1.9 -0.4 1.4
O 1.3 -0.8 1.4
H 0.3 1.9 -2.0
H 0.4 2.5 -0.3
H 0.8 -0.5 -2.4
H 1.6 -1.4 -1.1
H 0.8 1.1 1.6
H -2.8 -0.4 1.7
H -1.8 -0.9 0.5
H -1.4 -1.1 2.1

Bond lengths, start to saddle to product (Å; atoms in order): C5–N6 1.45, 1.55, 2.92; O7–H15 0.96, 1.39, 2.82; N6–H15 2.28, 1.19, 1.01


C=NC1=NC(C)=C=C1 → C#C[C-](C)[N+]#CN=C (ring opening)

Reactant (Å):
C 1.6 -1.0 2.4
N 1.7 -0.8 1.1
C 0.6 -0.6 0.3
N 0.7 0.5 -0.6
C -0.6 0.6 -1.0
C -1.0 1.5 -2.1
C -1.4 -0.2 -0.2
C -0.7 -1.2 0.4
H 0.7 -0.8 2.9
H 2.5 -1.3 2.9
H -0.2 1.9 -2.7
H -1.7 1.0 -2.7
H -1.5 2.4 -1.6
H -0.9 -2.0 1.1

Transition state (Å), 19.2 kcal/mol above it:
C 1.8 -0.8 2.5
N 1.5 -0.6 1.2
C 0.8 -0.7 0.2
N 0.7 0.4 -0.7
C -0.6 0.5 -1.0
C -1.0 1.5 -2.1
C -1.5 -0.3 -0.3
C -1.1 -1.3 0.4
H 1.0 -0.7 3.2
H 2.8 -1.0 2.8
H -0.1 1.8 -2.6
H -1.7 1.1 -2.7
H -1.5 2.4 -1.6
H -1.3 -2.1 1.1

Product (Å), at -1.6 kcal/mol:
C 2.4 -0.5 2.3
N 1.8 -0.5 1.2
C 1.4 -0.7 0.0
N 0.7 0.3 -0.7
C -0.5 0.3 -0.9
C -1.1 1.3 -1.9
C -1.4 -0.6 -0.2
C -2.2 -1.3 0.3
H 1.9 -0.9 3.2
H 3.4 -0.2 2.4
H -0.3 1.9 -2.3
H -1.7 0.8 -2.6
H -1.8 2.0 -1.4
H -2.9 -2.0 0.8

Changing bonds at start, saddle and product (Å; atoms numbered as listed): C3–C8 1.46, 2.04, 3.64


C=C(N)/N=C(\C)ONCC → CCNOC1(C)CC(N)=N1 (ring closure (ring of 4))

Reactant (Å):
C -1.8 1.1 1.9
C -0.5 1.3 1.6
N 0.4 2.0 2.3
N 0.1 0.6 0.5
C -0.1 0.9 -0.7
C -1.0 2.0 -1.2
O 0.4 0.2 -1.7
N 1.3 -0.9 -1.3
C 0.4 -2.1 -1.3
C 1.3 -3.2 -0.8
H -2.2 1.6 2.8
H -2.4 0.5 1.3
H 0.2 2.3 3.2
H 1.4 1.7 2.2
H -1.9 1.6 -1.6
H -0.5 2.5 -2.0
H -1.2 2.7 -0.4
H 1.5 -0.7 -0.4
H -0.4 -1.9 -0.7
H 0.1 -2.2 -2.3
H 2.1 -3.4 -1.5
H 1.6 -3.1 0.2
H 0.7 -4.1 -0.8

Transition state (Å), 32.9 kcal/mol above it:
C -1.3 0.9 1.1
C 0.0 1.3 1.4
N 0.5 2.0 2.5
N 0.8 1.1 0.4
C -0.1 1.1 -0.6
C -0.6 2.3 -1.2
O -0.0 0.1 -1.6
N 0.8 -1.0 -1.3
C -0.1 -2.1 -0.9
C 0.8 -3.3 -0.6
H -2.1 1.4 1.6
H -1.4 -0.2 0.9
H 0.0 1.8 3.4
H 1.4 2.2 2.5
H -1.6 2.1 -1.7
H 0.1 2.7 -2.0
H -0.8 3.1 -0.5
H 1.3 -0.7 -0.5
H -0.7 -1.9 -0.1
H -0.7 -2.3 -1.8
H 1.4 -3.6 -1.4
H 1.4 -3.1 0.3
H 0.2 -4.2 -0.4

Product (Å), at 10.2 kcal/mol:
C -1.0 0.9 0.7
C 0.3 1.3 1.3
N 0.7 1.6 2.6
N 1.0 1.5 0.2
C -0.2 1.2 -0.6
C -0.7 2.4 -1.4
O -0.1 0.2 -1.6
N 0.7 -1.0 -1.1
C -0.2 -2.1 -0.8
C 0.6 -3.3 -0.4
H -1.8 1.6 0.9
H -1.3 -0.1 0.9
H 0.2 1.1 3.3
H 1.7 1.7 2.7
H -1.6 2.1 -1.9
H 0.1 2.7 -2.1
H -0.9 3.2 -0.7
H 1.2 -0.7 -0.3
H -0.9 -1.8 0.1
H -0.8 -2.3 -1.6
H 1.3 -3.5 -1.2
H 1.3 -3.0 0.5
H 0.0 -4.1 -0.1

Changing bonds at start, saddle and product (Å; atoms numbered as listed): C1–C5 3.05, 2.11, 1.57